Substituent effects on [R]C=C=C with cyclopentadiene ([4+2] cycloaddition), computed (electronic energies, gas phase; relative to separate molecules; lowest routes found)

R = methyl: C1=CCC=C1.C=C=CC → C/C=C1\C[C@H]2C=C[C@@H]1C2

barrier, reaction energy (eV)
R = trifluoromethyl, 0.74 ± 0.04, -1.82 ± 0.04
R = methyl, 0.82 ± 0.02, -1.73 ± 0.02
R = H, 0.85 ± 0.01, -1.71 ± 0.02
R = hydroxymethyl, 0.86 ± 0.02, -1.73 ± 0.02
R = 2-hydroxyethyl, 0.87 ± 0.02, -1.70 ± 0.02